Computed reactions and their energies (gas phase, no zero-point energy; reactants and products apart; closed-shell steps only; ±0.6 kcal/mol)

C#C[C@H]1C[C@H]1C.CPCl
* C/C(=C\PCl)[C@H]1C[C@H]1C, ΔE = -35.3 kcal/mol
* C=C([C@H]1C[C@H]1C)P(C)Cl, ΔE = -41.5 kcal/mol
* C=C(CPCl)[C@H]1C[C@H]1C, ΔE = -35.8 kcal/mol

N#CCN1CC1
* CC/N=C\C#N, ΔE = -16.2 kcal/mol
* C1=NC1.C=C=N, ΔE = 50.3 kcal/mol
* [C]1CN2CC2N1, ΔE = 35.1 kcal/mol
* N=C1CN2CC12, ΔE = 18.5 kcal/mol

FC1=C(S)C=CC1
* FC1=CCC=C1S, ΔE = -1.5 kcal/mol
* FC1=CC=CC1=S.[H][H], ΔE = 35.1 kcal/mol
* FC12CCC=C1S2, ΔE = 36.9 kcal/mol

O=C(O)N1CC1C1CC1
* C1CC1C1CN1.O=C=O, ΔE = -1.6 kcal/mol
* OC1=NCC(C2CC2)O1, ΔE = -7.5 kcal/mol
* OC(O)=NCC=C1CC1, ΔE = 16.9 kcal/mol
* OC(O)=N/C=C\C1CC1, ΔE = 1.4 kcal/mol
* C=C(N=C(O)O)C1CC1, ΔE = -1.5 kcal/mol
* C/C(=N/C(=O)O)C1CC1, ΔE = -17.6 kcal/mol
* O=C(O)NCC=C1CC1, ΔE = -6.0 kcal/mol

CC[Si@H](C)[C@H]1O[C@]1(F)OC
* CC[Si](C)(F)CC(=O)OC, ΔE = -93.6 kcal/mol

C=C=C(C)CSC(=C)C
* C=C(C)C(=C)CC(C)=S, ΔE = -18.6 kcal/mol
* C=CC1(C)CSC(=C)C1, ΔE = -29.5 kcal/mol
* C#CC(=C)C.C=C(C)S, ΔE = 23.1 kcal/mol

O=C1OCCC1(Cl)Cl
* Cl.O=C1OCC=C1Cl, ΔE = 9.9 kcal/mol
* O=CCC(Cl)(Cl)C=O, ΔE = 19.8 kcal/mol
* C=C.O=C1OC1(Cl)Cl, ΔE = 63.3 kcal/mol
* C=CC(Cl)(Cl)C(=O)O, ΔE = 11.1 kcal/mol
* O=C1OCC1(Cl)CCl, ΔE = 12.0 kcal/mol

CC#CN1C[C@H]1[C@H]1CO1
* CC=C=NC/C=C1/CO1, ΔE = -15.8 kcal/mol
* CC1=C=[N+]2C[C@H]2[C@H]([O-])C1, ΔE = 41.1 kcal/mol
* CC#CN1C/C1=C/CO, ΔE = -1.6 kcal/mol